Calculated relative energies of isomers, kJ/mol (gas phase, no zero-point energy; best shapes found; from a machine-learned potential)

isomer,energy
C=C1CNCC(N)N1,0
CC(=N)CNCC=N,36 ± 2
CC(=N)CN/C=C/N,43 ± 2
C=C(N)CNCC=N,51 ± 2
C[C@@]12CN1C[C@@H](N)N2,53 ± 2

isomer,energy
CSC(=N)C=C=O,0
CSc1ccon1,49 ± 2
Cn1occc1=S,82 ± 2
C=[S+]C(=N)/C=C\[O-],188 ± 9
[CH2-]/[S+]=c1/cco[nH]1,308 ± 2
C=[S+]C1=CCO[N-]1,344 ± 9

isomer,energy
FC(F)c1ccon1,0
O=CC=C=NC(F)F,8 ± 2
O=C/C=C1\NC1(F)F,86 ± 2
FC(F)C1=C=CON1,257 ± 2

isomer,energy
NC(=O)N/N=C(/Cl)CS,0
N[C@@]12NN1[C@](Cl)(CS)O2,196 ± 3
[NH-]N1C(=[NH2+])OC1(Cl)CS,262 ± 3